Calculated relative energies of isomers, kcal/mol (gas phase, electronic energies; best shapes found; ±0.6 kcal/mol)

CNC(=O)C(N)N(C)C  0
CNC(N)C(=O)N(C)C  5
CN/C(O)=C(/N)N(C)C  24
C[NH2+][C@@]1([O-])N[C@H]1N(C)C  56